Calculated reactions (electronic energies, gas phase; relative to separate molecules; closed-shell steps only)

C/C=C(\CS)CC(C)Cl
* C=CC(=C)CC(C)Cl.S, activation energy 54.7 ± 0.6 kcal/mol  (loss of hydrogen sulfide)
* C/C=C/CC(C)Cl.C=S, activation energy 81.2 ± 0.6 kcal/mol

* * *

C=C[C@H](C[C@H](C)N)N=C
* C=C[C@@H]1C[C@H](C)NCN1, activation energy 48.0 ± 0.6 kcal/mol
* C#N.C/C=C\CC(C)N, activation energy 49.9 ± 0.6 kcal/mol  (loss of hydrogen cyanide)
* C=N[C@H]1C[C@H](C)N[C@@H]1C, activation energy 52.2 ± 0.6 kcal/mol
* C[C@H](N)C[C@H]1[C@H]2CCN12, activation energy 62.5 ± 2.1 kcal/mol
* C=C[C-](CC(C)N)[NH+]=C, activation energy 67.7 ± 0.6 kcal/mol  ([1,2] hydrogen shift)
* C=C[C@H]([CH-][C@H](C)[NH3+])N=C, activation energy 68.8 ± 0.7 kcal/mol  ([1,3] hydrogen shift)
* C=C[C@@H]1C[C@H](C)NN1C, activation energy 78.1 ± 0.6 kcal/mol
* C.C=CC(CC=N)N=C, activation energy 86.1 ± 2.1 kcal/mol  (loss of methane)
* C=CC(C)N=C.CC=N, activation energy 104.6 ± 0.6 kcal/mol

* * *

C=C[C@H]1CON(/C=N/C)[C@H]1C
* C=C[C@@H](C=O)[C@H](C)/N=C\NC, activation energy 46.7 ± 0.8 kcal/mol
* C=CC(C=C)CO/N=C/NC, activation energy 52.0 ± 0.8 kcal/mol
* C/N=C/N1OC[C@@H]2CCC[C@@H]21, activation energy 105.9 ± 0.8 kcal/mol

* * *

C=C(OC(=O)OC)S[SiH](C)Cl
* C=C=S.COC(=O)O[SiH](C)Cl, activation energy 33.0 ± 0.8 kcal/mol
* C#CS[SiH](C)Cl.COC(=O)O, activation energy 55.1 ± 0.8 kcal/mol

* * *

CC1(C)NC1(N)C(=O)F
* CC1(C)NC(=O)C1=N.F, activation energy 43.3 ± 0.6 kcal/mol  (loss of hydrogen fluoride)
* C=C(C)N/C(N)=C(\O)F, activation energy 45.9 ± 0.6 kcal/mol
* CC1(C)N=C1C(=O)F.N, activation energy 57.0 ± 0.6 kcal/mol  (loss of ammonia)
* CC(C)(N)C(=N)C(=O)F, activation energy 58.1 ± 0.6 kcal/mol
* CC1(C)N2[C@](O)(F)[C@@]21N, activation energy 67.5 ± 0.6 kcal/mol
* C=C(C)C(N)(N)C(=O)F, activation energy 69.2 ± 0.6 kcal/mol

* * *

CCCC=N.ClCC1=CNC1
* CCCC(=N)C1(CCl)[CH-][NH2+]C1, activation energy 65.6 ± 0.8 kcal/mol  (addition)

* * *

CSC1C[S+]1C(C)=O
* C=C(SC)/[S+]=C(/C)O, activation energy 34.0 ± 0.6 kcal/mol

* * *

C/N=C(\O)C(Cl)/N=N\O
* C/N=C(O)/C=N/N=O.Cl, activation energy 31.5 ± 0.6 kcal/mol  (loss of hydrogen chloride)